[1,2] shift of a group, calculated barrier and reaction energy (electronic energies, gas phase; closed-shell steps only; machine-learned potential)

barrier, reaction energy in kcal/mol
CNCP(NN)C(C)F → CNCP(=N)(N)C(C)F: 61.7 ± 2.1, -34.0 ± 0.6
FC1=NSNSC1 → FC1=N[NH+]([S-])SC1: 60.2 ± 2.1, 44.4 ± 0.5
NCC1=C2OC(F)(C1)S2 → NC[C@@]12[C]O[C@@](F)(C1)S2: 3.5 ± 0.7, -21.3 ± 0.6
CS/C=C(/Cl)PC=N → CSC=C=[PH](Cl)C=N: 58.3 ± 0.6, 19.8 ± 0.6
N#CPC1(N)CCO1 → N#C[PH]1=C(N)CCO1: 19.1 ± 0.6, 8.2 ± 0.6
CNCP(NN)C(C)F → C=P(NC)(NN)C(C)F: 75.3 ± 0.7, 5.4 ± 0.6
N[C@@H]1C=CC[C@]1(S)Br → NC1C=CC[C-]1[SH+]Br: 35.0 ± 0.6, 24.7 ± 0.6